Lowest calculated barriers found (gas phase, no zero-point energy; relative to separate molecules; products apart, ions in contact; closed-shell steps only)

reaction, barrier, reaction energy (kJ/mol)
C=C=CCc1ccco1>>C=C/C=C/c1ccco1,268 ± 2,-82 ± 2
C=C=CCc1ccco1>>C=C=C[C@@H]1[C@H]2C=CO[C@@H]12,305 ± 2,111 ± 2
C=C=CCc1ccco1>>C=C=C/C=C1/C=CCO1,357 ± 2,37 ± 2
C=C=CCc1ccco1>>C=C=C/C=C1\C=CCO1,362 ± 2,43 ± 2
C1N[C@@H]2P[C@@H]2O1.C=NC(S)CO>>OC[C@H](S)N1C[C@@H]2NCO[C@H]2P1,154 ± 9,-145 ± 4
C#C/N=C(\N)OC>>C=C=NC(=N)OC,161 ± 2,-7 ± 2
C#C/N=C(\N)OC>>C#CN(C)C(N)=O,232 ± 2,-60 ± 2
CCC[C@@](C)(CC)[C@H](C)N>>C=CC(C)(CC)CCC.N,321 ± 3,62 ± 3
CCC[C@@](C)(CC)[C@H](C)N>>C.CCCC(C)(C=N)CC,370 ± 9,54 ± 3
CCC[C@@](C)(CC)[C@H](C)N>>CC=N.CCCC(C)CC,423 ± 3,68 ± 3
CCC[C@@](C)(CC)[C@H](C)N>>C=C(CCC)C(C)N.CC,477 ± 3,85 ± 3
NCSCC1CCC1=S>>NCSCC1CC(=S)C1,198 ± 3,-1 ± 3
NCSCC1CCC1=S>>C=N.S=C1CCC1CS,213 ± 3,86 ± 3
OOCC=C=C=C=S>>S=C=CC1=CCOO1,179 ± 2,-115 ± 2
OOCC=C=C=C=S>>C=O.OC=C=C=C=S,190 ± 9,-149 ± 2
C[C@@H]1CC[C@H]1CS>>C=CC.C=CCS,279 ± 9,93 ± 2
C[C@@H]1CC[C@H]1CS>>C[C@@H]1CC[C@@H](S)C1,321 ± 2,-76 ± 2
C[C@@H]1CC[C@H]1CS>>CC/C(C)=C/CS,328 ± 9,-19 ± 2
CC(O)(O)C=N.FC1(S)CS1>>CC(O)(O)C=N.FC(=S)CS,57 ± 3,-35 ± 3
CC(O)(O)C=N.FC1(S)CS1>>CC(O)(O)/C=[NH+]/CC(F)([S-])S,90 ± 3,-6 ± 3
C=C=CCC(F)F>>C=C=C/C=C\F.F,284 ± 2,88 ± 2
C=C=CCC(F)F>>C=C=C/C=C/F.F,286 ± 2,81 ± 2
C=C=CCC(F)F>>C#CC.C=C(F)F,291 ± 2,121 ± 2
C=C=CCC(F)F>>C=C/C=C/C(F)F,308 ± 2,-54 ± 2
C=C=CCC(F)F>>C=C=CC(F)CF,406 ± 2,40 ± 2
C=C=CCC(F)F>>CC1=CCC1(F)F,409 ± 2,-39 ± 2
C#CC(N)(N)S>>C#CC(N)=[NH2+].[SH-],116 ± 2,28 ± 2
C#CC(N)(N)S>>C#CC(N)([NH3+])[S-],125 ± 2,74 ± 2
C#CC(N)(N)S>>C#CC(N)=S.N,137 ± 2,-7 ± 2
C#CC(N)(N)S>>C#C.NC(N)=S,223 ± 2,-18 ± 2
C#CC(N)(N)S>>C#CC(=N)N.S,231 ± 2,30 ± 2
C#CC(N)(N)S>>C=C1SC1(N)N,257 ± 2,-67 ± 2
C#CC(N)(N)S>>C=C([S-])C(N)=[NH2+],259 ± 2,-110 ± 2
CSC=C1CC1.NOC(O)CF>>CS[C@@H](O[C@@H](CF)ON)C1CC1,176 ± 4,-104 ± 4
CSC=C1CC1.NOC(O)CF>>CS[C@@H](O[C@H](CF)ON)C1CC1,185 ± 4,-96 ± 4
CC(F)(CO)C(=O)/N=C\O>>CC(F)(CO)/C(O)=N/C=O,32 ± 3,1 ± 3
CC(F)(CO)C(=O)/N=C\O>>C/C(F)=C(O)/N=C\O.C=O,192 ± 3,176 ± 3
CC(F)(CO)C(=O)/N=C\O>>C[C@@]1(F)CO[C@@]1(O)/N=C\O,225 ± 3,75 ± 3
CC(F)(CO)C(=O)/N=C\O>>C=C(F)CO.O=C=NCO,289 ± 3,129 ± 3
CC(F)(CO)C(=O)/N=C\O>>O=C1N[C@@H](O)C[C@@]1(F)CO,401 ± 3,-53 ± 3